Addition, calculated (electronic energies, gas phase; relative to separate molecules; machine-learned potential)

barrier, reaction energy in kcal/mol
CC1=C(Br)CS1.CC1=C2CC12Br | C=C1SC[C@@]1(Br)[C@]1(C)[C@H]2C[C@@]21Br | 42.1 ± 0.9 | -42.1 ± 0.9
C=C/C=C/C(C)(C)C.F | CC(C)(C)C/C=C\CF | 54.4 ± 0.7 | -6.8 ± 0.6
C#N.C=C/C=C/CCl | C=CC(/C=C/Cl)N=C | 48.8 ± 0.6 | +4.0 ± 0.6
C=C/C=C/CC(=O)O.P | C/C=C\C(P)CC(=O)O | 34.5 ± 2.1 | -21.8 ± 0.6
C=C/C=C/C#CC.Cl | CC#CC(Cl)/C=C\C | 28.2 ± 0.6 | -8.8 ± 0.6
O=C1CN=N1.OCCP | O=C1CN(OCCP)N1 | 50.6 ± 0.6 | +1.6 ± 0.6
C=C/C=C\SC.c1c[nH]cn1 | CS/C=C\[C@@H](C)[C@@H]1C=NC=N1 | 42.1 ± 0.8 | -7.0 ± 0.8
C/C=C\S.c1cc[nH]c1 | C=C[C@@H](S)[C@H]1C=CNC1 | 49.5 ± 0.6 | +4.0 ± 0.6
C=C/C=C/COC.Cl | COCC/C=C\CCl | 31.0 ± 0.6 | -13.8 ± 0.6
C/C=C\S(C)(=O)=O.O=CO | CC(C=S(C)(=O)O)OC=O | 37.5 ± 0.7 | +24.9 ± 0.7